[1,3] shift of a group, calculated (electronic energies, gas phase; closed-shell steps only)

barrier in kJ/mol
- CCN([S+]=O)/C(N)=C\[O-] → CCOS/N=C(/N)C=O: 256 ± 3
- CC1=CCOC1Br → CC1=COCC1Br: 124 ± 2
- C/C=C(\F)C(C)(O)Br → C/C(O)=C(/F)C(C)Br: 127 ± 2
- FC(F)C1C=COC=C1 → O=C[C@H]1C=C[C@H]1C(F)F: 384 ± 3
- NC(S)(C=O)/C=C/O → N/C(C=O)=C\C(O)S: 148 ± 9
- O=C1ON=C=CC(S)C1=O → N#C[C@H]1OC(=O)C(=O)[C@@H]1S: 53 ± 9